Calculated reactions (gas phase, no zero-point energy; relative to separate molecules; closed-shell steps only)

C/[CH:1]=[C:2](/Br)C=O.CC(C(C)=[CH2:4])=[CH2:3]>>CC1=C(C)[CH2:4][C@@H:1](C)[C@@:2](Br)(C=O)[CH2:3]1
formed C1-C4, C2-C3
barrier 18.4 ± 0.8 kcal/mol

C/C=C(/Br)[CH:1]=[O:2].CC(C(C)=[CH2:4])=[CH2:3]>>C/C=C(/Br)[CH:1]1[O:2][CH2:3]C(C)=C(C)[CH2:4]1
formed C1-C4, O2-C3
barrier 25.8 ± 0.8 kcal/mol

OC[C:3](C/[CH:2]=C\[CH3:1])=[O:4]>>OC[C@@:3]1([OH:4])C[C@@H:2]1C=[CH2:1]
broken C1-H5; formed C2-C3, O4-H5
barrier 44.0 ± 0.3 kcal/mol

C/[CH:1]=[CH:2]\CC(=O)C[OH:3]>>C[CH2:1][CH:2]1CC(=O)C[O:3]1
broken O3-H4; formed C1-H4, C2-O3
barrier 58.6 ± 0.3 kcal/mol

C/[CH:1]=[CH:2]\CC(=O)[CH2:3]O>>C[C@H:1]1[CH2:2]CC(=O)[C@H:3]1O
broken C3-H4; formed C1-C3, C2-H4
barrier 59.1 ± 2.0 kcal/mol

O=[C:3](CO)[CH2:2]/C=C\[CH3:1]>>C(C=[CH2:2])=[CH2:1].O=[CH:3]CO
broken C1-H4, C2-C3; formed C3-H4
barrier 66.6 ± 0.3 kcal/mol

C/C=C\[CH2:1]C(CO)=[O:2]>>C/C=C\[CH:1]=C(/CO)[OH:2]
broken C1-H3; formed O2-H3
barrier 67.0 ± 0.3 kcal/mol

C/[N:1]=N/[SH:2].N#CC1(F)[CH:3]=[N:4]1>>C[N:1](N=[S:2])[C@@H:3]1[C@@](F)(C#N)[NH:4]1
broken S2-H5; formed N1-C3, H5-N4
barrier 8.4 ± 0.7 kcal/mol

C/[N:1]=N/[SH:2].FC1([C:4]#[N:3])C=N1>>C[N:1](N=[S:2])[C:4](C1(F)C=N1)=[NH:3]
broken S2-H5; formed N1-C4, H5-N3
barrier 27.0 ± 0.7 kcal/mol

N#CC1(F)[CH:3]=[N:4]1.S/[N:2]=N/[CH3:1]>>N#C[C@]1(F)[C@H:3]([N:2](S)N=[CH2:1])[NH:4]1
broken C1-H5; formed N2-C3, H5-N4
barrier 29.6 ± 0.7 kcal/mol

FC1([C:4]#[N:3])C=N1.S/[N:2]=N/[CH3:1]>>FC1([C:4]([N:2](S)N=[CH2:1])=[NH:3])C=N1
broken C1-H5; formed N2-C4, H5-N3
barrier 38.0 ± 0.7 kcal/mol

N#CC1(F)[CH:3]=[N:4]1.S/[N:2]=N/[CH3:1]>>N#CC1(F)[CH2:3][N:4]1[N:2](S)N=[CH2:1]
broken C1-H5; formed N2-N4, H5-C3
barrier 41.1 ± 0.7 kcal/mol

CC[C:1]#C[S:2][C:3](=O)C#[C:4]Cl>>CC[C:1](=C=[S:2])[C:4](Cl)=C=[C:3]=O
broken S2-C3; formed C1-C4
barrier 22.0 ± 0.7 kcal/mol

O=C1N[CH:2]([CH3:1])[O:3]N1>>O=C(N[CH:2]=[CH2:1])N[OH:3]
broken C1-H4, C2-O3; formed O3-H4
barrier 48.1 ± 0.5 kcal/mol

CC1NC(=[O:1])[NH:2]O1>>CC1NC([OH:1])=[N:2]O1
broken N2-H3; formed O1-H3
barrier 60.4 ± 0.5 kcal/mol

C[CH:1]1ONC(=O)[NH:2]1>>C[c:1]1o[nH]c(=O)[n:2]1.[H:3][H:4]
broken C1-H3, N2-H4; formed H3-H4
barrier 93.2 ± 0.5 kcal/mol

CCC(C)/C(=C/[NH2:1])C(Cl)=[O:2]>>CCC(C)/C(C=[NH:1])=C(\Cl)[OH:2]
broken N1-H3; formed O2-H3
barrier 15.2 ± 0.7 kcal/mol

CCC(C)/C(=C/[NH2:1])[C:2](=O)[Cl:3]>>CCC(C)C(C=[NH:1])=[C:2]=O.[ClH:3]
broken N1-H4, C2-Cl3; formed Cl3-H4
barrier 27.3 ± 0.7 kcal/mol